Lowest calculated barriers found (electronic energies, gas phase; ±0.6 kcal/mol)

From NC[NH2+]CCC(=O)O
→ [NH3+]CNCCC(=O)O: activation energy 29 kcal/mol, ΔE = 10 kcal/mol  ([1,3] hydrogen shift)